Lowest calculated barriers found (electronic energies, gas phase; reactants and products apart; closed-shell steps only; from a machine-learned potential)

# COC1=CSC1

| product | reaction energy (kJ/mol) | barrier (kJ/mol) | kind |
|---|---|---|---|
| C=C(C=S)OC | -13 ± 2 | 126 ± 2 | ring opening |
| C=[O+][C-]1CSC1 | +201 ± 2 | 261 ± 2 | [1,4] hydrogen shift |
| CO/C=C1\CS1 | +37 ± 2 | 412 ± 2 |  |

* * *

# CN1C(=S)[SiH2]C[C@@]2(C)C[C@H]12

| product | reaction energy (kJ/mol) | barrier (kJ/mol) | kind |
|---|---|---|---|
| C=C1C[SiH2]C(=S)C(NC)C1 | -57 ± 3 | 238 ± 3 |  |

* * *

# C[C@@H](O)[C@](C)(O)NO

| product | reaction energy (kJ/mol) | barrier (kJ/mol) | kind |
|---|---|---|---|
| C/C(=[NH+]/[O-])C(C)O.O | +54 ± 2 | 165 ± 2 | loss of water |
| CC(=O)C(C)O.NO | +51 ± 2 | 191 ± 2 |  |

* * *

# C=C(S)C#CCl.C=C1[C@@H](C)[C@@H]1Cl

| product | reaction energy (kJ/mol) | barrier (kJ/mol) | kind |
|---|---|---|---|
| C[C@H]1[C@H](Cl)[C@]1(C)CC(=S)C#CCl | -174 ± 4 | 86 ± 4 | addition |
| C[C@H]1[C@H](Cl)[C@@]12CCC(S)=C=C2Cl | -178 ± 4 | 99 ± 4 | [4+2] cycloaddition |
| C[C@H]1[C@H](Cl)[C@@]12CC(S)=C=C(Cl)C2 | -177 ± 4 | 100 ± 4 | [4+2] cycloaddition |
| C[C@H]1C(Cl)=C1C[C@@](C)(S)C#CCl | -49 ± 4 | 198 ± 9 | addition |